Calculated reaction energies (electronic energies, gas phase; products apart; closed-shell steps only; ±2 kJ/mol)

# N=CP[C@H]1C[C@@H](O)C1

| product | reaction energy (kJ/mol) |
|---|---|
| NC=P.OC1C=CC1 | 111 |
| C#N.O[C@H]1C[C@@H](P)C1 | 40 |
| N=CPC1C=CC1.O | 75 |
| CC(CC=O)PC=N | -50 |
| N=CO[C@H]1C[C@@H](P)C1 | -20 |